Calculated relative energies of isomers, kJ/mol (electronic energies, gas phase; best shapes found)

isomer,energy
O/C=N/C=N/O,0
C=N/C(O)=N/O,15 ± 2
OCN=C=NO,94 ± 2
O/C=N/[C]NO,126 ± 2

isomer,energy
C[C@H]1C(=C=C=O)O[SiH2]S[C@@H]1O,0
CC(C=O)C(=C=C=O)O[SiH2]S,9 ± 3
CC(C=O)/C(C=C=O)=[O+]\[SiH2][S-],37 ± 3
C[C@@H](C#CC=O)[C@@H](O)S[SiH]=O,78 ± 3
C[C@H]1C(=O)C#CO[SiH2]S[C@@H]1O,78 ± 3
CC1=C(C#CO)O[SiH2]SC1O,92 ± 3
C[C@H]1[C@H]2C#CO[Si@@H](O2)S[C@@H]1O,274 ± 3

isomer,energy
C=NC(N)(CC)CC(C)=O,0
C=C(C)OC/N=C(\N)CC,26 ± 3
C=NC(N)(/C=C(/C)O)CC,30 ± 3
C=NC(N)(CC)CC(=C)O,39 ± 3
C=N[C@]1(CC)C[C@@](C)(O)N1,59 ± 3

isomer,energy
NC1=C(Cl)C(N)C=CC1,0
N=CC1CCC(N)=C1Cl,7 ± 3
NC1=CC[C@H]2[C@@H](N)[C@@]12Cl,61 ± 3

isomer,energy
OB(O)C=S,0
OB1OC1S,129 ± 1
O[B-]12C=[SH]1=[O+]2,264 ± 2

isomer,energy
NC1CCCCC1=O,0
NCC1CCCC1=O,18 ± 2
NCC1=C(O)CCC1,46 ± 2
NCC1CCC=C1O,65 ± 2
NCCCCC=C=O,121 ± 2
NC/C=C\CCC=O,128 ± 2